Calculated barriers (gas phase, no zero-point energy; closed-shell steps only; ±3 kJ/mol)

Reactions of CCC1P(C)NCNP1O
→ CCC1P(O)[N-]C[NH2+]P1C: Ea = 234 kJ/mol  (hydrogen shift)
→ C=NP(O)C(CC)P(C)N: Ea = 237 kJ/mol
→ CCC1P=NCNP1C.O: Ea = 243 kJ/mol  (loss of water)
→ C=NP(C)C(CC)P(N)O: Ea = 248 kJ/mol
→ CCCP(C)NCNP=O: Ea = 257 kJ/mol
→ CCCP([O-])NC/[NH+]=P/C: Ea = 316 kJ/mol
→ CCCP(O)NC/N=P/C: Ea = 372 kJ/mol